Calculated relative energies of isomers, kJ/mol (gas phase, no zero-point energy; best shapes found; from a machine-learned potential, ±2 kJ/mol)

CN1CCCC1(C)Br < C=C(Br)N(C)CCC < C[NH+]1C[CH-]CC1(C)Br
0, 112, 342